Calculated relative energies of isomers, kcal/mol (electronic energies, gas phase; best shapes found; machine-learned potential, ±0.6 kcal/mol)

CC1=PC(=O)CN1 < CC1=NCC(O)=P1 < CC1=NCC(=O)P1 < Cc1ncc(O)[pH]1 < C=C1NCC(=O)P1 < CC(=P)/N=C\C=O < C=N/C(C)=P\C=O
0.0, 7.7, 7.9, 15.5, 16.7, 33.8, 34.2

B[Si@]1(C)CC[C@H](O)[C@@]1(C)[SiH3] < B[Si@](C)(CC)[C@](C)([SiH3])C=O < B[Si@](C)(CCC=O)[C@H](C)[SiH3]
0.0, 1.7, 3.3

C[C@H]1NP2C(=N)N[C@H]12 < CCNP1C=NC1=N < C[C@H]1[NH2+]P2C(=N)[N-][C@H]12
0.0, 5.8, 38.0

C[C@H]1CCC=C[Si@H](C)S1 < C[SiH2]C1=CCCC(C)S1 < C/C=C/C/C=C(\S)[SiH2]C < C=CCC/C=C(\S)[SiH2]C ≈ C/C=C\CCC(=S)[SiH2]C
0.0, 17.0, 38.9, 40.7, 40.7

C/C=C1\N=COBC1C < CCC1=NC(=O)BC1C < BC(C)/C(=C/C)N=C=O < C[C@H]1B[C@@H](C)/C1=N/C=O < BC(C)/C(C=C)=N/C=O
0.0, 31.6, 35.1, 49.8, 55.7

CSCN[SiH2]N < CSCN(N)[SiH3] < CN(N)CS[SiH3]
0.0, 53.1, 53.7